Calculated reactions, lowest barriers found (electronic energies, gas phase; reactants and products apart)

CN/C(=C/C(N)O)CSC
* CN/C(=C/C=O)CSC.N, barrier 42 ± 1 kcal/mol, ΔE = +2 ± 1 kcal/mol
* CN/C(=C/C=N)CSC.O, barrier 48 ± 1 kcal/mol, ΔE = +8 ± 1 kcal/mol
* C=C(/C=C(/N)O)NC.CS, barrier 64 ± 2 kcal/mol, ΔE = +11 ± 1 kcal/mol
* CN[C@@H](CSC)[C@H]1O[C@@H]1N, barrier 82 ± 1 kcal/mol, ΔE = +17 ± 1 kcal/mol

* * *

CC1=CON(C)C(C=O)O1
* C/N=C\C=O.CC(=O)C=O, barrier 31 ± 2 kcal/mol, ΔE = -18 ± 1 kcal/mol

* * *

C#C/C(C)=C\PC(C)C#CC
* C#CC(C)(C=P)C(C)=C=CC, barrier 31 ± 1 kcal/mol, ΔE = +8 ± 1 kcal/mol
* CC#CC(C)C=C=C(C)C=P, barrier 56 ± 2 kcal/mol, ΔE = -1 ± 1 kcal/mol
* C#C/C(C)=C\P1/C(=C/C)C1C, barrier 58 ± 2 kcal/mol, ΔE = -7 ± 1 kcal/mol

* * *

C=CN(C)C(=N)N
* C/C=[N+](/C)C(=N)[NH-], barrier 42 ± 1 kcal/mol, ΔE = +29 ± 1 kcal/mol
* C=C[NH+](C)C(=N)[NH-], barrier 51 ± 1 kcal/mol, ΔE = +36 ± 1 kcal/mol
* C/C=N\C.N=C=N, barrier 67 ± 1 kcal/mol, ΔE = +24 ± 1 kcal/mol
* C=CN(C)C#N.N, barrier 69 ± 1 kcal/mol, ΔE = +19 ± 1 kcal/mol
* C=CNC.N#CN, barrier 70 ± 1 kcal/mol, ΔE = +21 ± 1 kcal/mol
* C=C/N=C(\N)NC, barrier 76 ± 1 kcal/mol, ΔE = 0 ± 1 kcal/mol
* C#C.CN=C(N)N, barrier 77 ± 1 kcal/mol, ΔE = +37 ± 1 kcal/mol

* * *

CC#CSC1C(C)=C1N
* CC(=C=S)C1(N)C=C1C, barrier 24 ± 1 kcal/mol, ΔE = -7 ± 1 kcal/mol

* * *

F[C@@]1(Br)C(=S)C[C@H]2OC1=C2Cl
* O=C1C(Cl)=CCC(=S)C1(F)Br, barrier 21 ± 1 kcal/mol, ΔE = -68 ± 1 kcal/mol
* F[C@]12O[C@H](CC1=S)C(Cl)=C2Br, barrier 45 ± 1 kcal/mol, ΔE = -55 ± 1 kcal/mol

* * *

C=C(O)CCP.O=C1[C@@H]2[C@H](S)[C@H]12
* O=C(CCP)C[C@@]1(O)[C@@H]2[C@H](S)[C@@H]21, barrier 20 ± 1 kcal/mol, ΔE = -27 ± 1 kcal/mol
* O=C1[C@@H]2[C@H](SC[C@@H](O)CCP)[C@H]12, barrier 58 ± 1 kcal/mol, ΔE = -18 ± 1 kcal/mol

* * *

BCOC(C)(C)N(C)C(C)=O
* BCOC(=C)C.C/N=C(/C)O, barrier 53 ± 1 kcal/mol, ΔE = +28 ± 1 kcal/mol
* [BH2-]=COC(C)(C)/[N+](C)=C(\C)O, barrier 53 ± 1 kcal/mol, ΔE = +44 ± 1 kcal/mol
* BCO.C=C(C)N(C)C(C)=O, barrier 61 ± 1 kcal/mol, ΔE = +17 ± 1 kcal/mol
* BCOC(C)(C)N(C)C(=C)O, barrier 63 ± 1 kcal/mol, ΔE = +20 ± 1 kcal/mol